Computed reactant, transition state and product (electronic energies, gas phase; ±1.4 kcal/mol)

CC(=O)OOC(=O)CN → CC(=O)OC(=O)OCN

Start (Å)
C -2.628 -1.245 1.465
C -1.486 -1.108 0.507
O -1.529 -1.052 -0.683
O -0.321 -1.023 1.240
O 0.796 -0.854 0.362
C 0.864 0.441 -0.088
O 0.140 1.320 0.263
C 1.981 0.529 -1.110
N 2.351 1.876 -1.472
H -2.909 -0.250 1.801
H -2.347 -1.838 2.330
H -3.464 -1.698 0.941
H 1.630 -0.011 -1.991
H 2.849 -0.015 -0.738
H 1.525 2.401 -1.727
H 2.753 2.354 -0.677

Saddle point (Å), 22.5 kcal/mol above the start
C -2.816 -1.428 1.645
C -1.589 -1.059 0.825
O -1.633 -0.803 -0.357
O -0.532 -1.039 1.609
O 0.949 -0.576 0.385
C 0.842 0.562 -0.024
O 0.279 1.604 0.035
C 2.186 0.538 -1.374
N 2.483 1.827 -1.693
H -3.246 -0.507 2.035
H -2.566 -2.078 2.478
H -3.531 -1.904 0.983
H 1.579 0.008 -2.097
H 2.993 -0.032 -0.939
H 1.715 2.389 -2.026
H 3.090 2.326 -1.063

Product (Å), -61.4 kcal/mol from the start
C -2.697 -1.297 1.361
C -1.762 -0.799 0.307
O -1.753 -1.092 -0.853
O -0.855 0.075 0.849
O 1.105 -0.188 -0.127
C 0.047 0.594 -0.066
O -0.134 1.629 -0.631
C 2.135 0.285 -1.071
N 2.842 1.431 -0.660
H -3.114 -0.456 1.909
H -2.139 -1.911 2.065
H -3.482 -1.882 0.899
H 1.629 0.472 -2.013
H 2.792 -0.573 -1.147
H 2.247 2.242 -0.603
H 3.345 1.298 0.204

Changing bonds at start, saddle and product (Å; atoms numbered as listed): O4–O5 1.43, 1.98, 2.20; C6–C8 1.52, 1.91, 2.34; O4–C6 2.31, 2.67, 1.38; O5–C8 2.34, 2.42, 1.48